Isomers by computed energy, kcal/mol (gas phase, no zero-point energy; best shapes found; ±0.8 kcal/mol)

C=C=N/C(=C(/F)C=C)C(C)Br  0.0
C=C=NC(/C(F)=C/C)=C(/C)Br  3.5
C=C=N/C(C(=C)Br)=C(\F)CC  7.1